Easiest reactions found, calculated (gas phase, electronic energies; products apart; closed-shell steps only)

Reactions of COCCCC=O
* C=CO.C=COC, Ea = 268 ± 1 kJ/mol, energy change 122 ± 1 kJ/mol
* COC1CCCO1, Ea = 289 ± 1 kJ/mol, energy change -27 ± 1 kJ/mol
* COCC/C=C/O, Ea = 297 ± 1 kJ/mol, energy change 38 ± 1 kJ/mol  ([1,3] hydrogen shift)
* C=CCC=O.CO, Ea = 305 ± 1 kJ/mol, energy change 78 ± 1 kJ/mol  (loss of methanol)
* C=CCOC.C=O, Ea = 325 ± 1 kJ/mol, energy change 141 ± 1 kJ/mol  (loss of formaldehyde)
* C=CC=O.COC, Ea = 369 ± 1 kJ/mol, energy change 106 ± 1 kJ/mol
* C.O=CCCC=O, Ea = 372 ± 8 kJ/mol, energy change -7 ± 1 kJ/mol  (loss of methane)
* C=C=O.CCOC, Ea = 388 ± 1 kJ/mol, energy change 91 ± 1 kJ/mol  (loss of ketene)
* CCCOCC=O, Ea = 415 ± 1 kJ/mol, energy change 4 ± 1 kJ/mol
Reactions of CN(C)CCCc1ccco1
* C=C1CC=CO1.C=CN(C)C, Ea = 295 ± 3 kJ/mol, energy change 155 ± 3 kJ/mol
Reactions of OCCCc1ccc(C(F)(F)F)cc1
* FC(F)(F)C1=CCC2(C=C1)CCCO2, Ea = 289 ± 4 kJ/mol, energy change 96 ± 4 kJ/mol
* FC(F)(F)C1=C[C@@H]2OCCC[C@H]2C=C1, Ea = 356 ± 4 kJ/mol, energy change 90 ± 4 kJ/mol
* C=O.CCc1ccc(C(F)(F)F)cc1, Ea = 390 ± 4 kJ/mol, energy change 79 ± 4 kJ/mol  (loss of formaldehyde)
Reactions of CSCCCC(C)C
* C=CCC(C)C.CS, Ea = 296 ± 3 kJ/mol, energy change 95 ± 2 kJ/mol  (loss of methanethiol)
* C=S.CCCC(C)C, Ea = 324 ± 9 kJ/mol, energy change 107 ± 2 kJ/mol
* C=CC(C)C.CSC, Ea = 360 ± 9 kJ/mol, energy change 98 ± 2 kJ/mol
* C.CC1(C)CCCS1, Ea = 383 ± 9 kJ/mol, energy change -8 ± 2 kJ/mol  (loss of methane)
Reactions of NCCCOC(F)(F)F
* C=C.C=N.OC(F)(F)F, Ea = 245 ± 3 kJ/mol, energy change 167 ± 3 kJ/mol
* C=CCN.OC(F)(F)F, Ea = 263 ± 3 kJ/mol, energy change 70 ± 3 kJ/mol
* C=CCOC(F)(F)F.N, Ea = 279 ± 3 kJ/mol, energy change 71 ± 3 kJ/mol  (loss of ammonia)
* C1CNC1.OC(F)(F)F, Ea = 289 ± 3 kJ/mol, energy change 111 ± 3 kJ/mol
* CC1CN1.OC(F)(F)F, Ea = 291 ± 3 kJ/mol, energy change 104 ± 3 kJ/mol
* NCCCF.O=C(F)F, Ea = 304 ± 3 kJ/mol, energy change 53 ± 3 kJ/mol
* C=N.CCOC(F)(F)F, Ea = 448 ± 3 kJ/mol, energy change 90 ± 3 kJ/mol
* C=CN.C=O.FC(F)F, Ea = 453 ± 3 kJ/mol, energy change 183 ± 3 kJ/mol
Reactions of CC(C)CCCN=[N+]=[N-]
* CC(C)CCC=N.N#N, Ea = 175 ± 9 kJ/mol, energy change -217 ± 3 kJ/mol  (loss of nitrogen)
* CC(C)CC1CN1.N#N, Ea = 182 ± 9 kJ/mol, energy change -150 ± 3 kJ/mol  (loss of nitrogen)
* C=CCC(C)C.[N-]=[N+]=N, Ea = 187 ± 3 kJ/mol, energy change 77 ± 3 kJ/mol
* CC(C)CC/C=N\N=N, Ea = 268 ± 3 kJ/mol, energy change 51 ± 3 kJ/mol  ([1,4] hydrogen shift)
* CC(C)CC/C=N/[NH+]=[N-], Ea = 397 ± 3 kJ/mol, energy change 131 ± 3 kJ/mol  ([1,3] hydrogen shift)
Reactions of C[Si](C)(C)CCCc1ccco1
* C[Si](C)(C)CC/C=C1/CC=CO1, Ea = 408 ± 4 kJ/mol, energy change 72 ± 4 kJ/mol  ([1,3] hydrogen shift)
Reactions of C=C(C)CCCC(N)=O
* C=C(C)CCCC(=N)O, Ea = 195 ± 3 kJ/mol, energy change 51 ± 3 kJ/mol  ([1,3] hydrogen shift)
* CC1CCCC(=N)OC1, Ea = 273 ± 3 kJ/mol, energy change 43 ± 3 kJ/mol
* CC1=CCCC(N)OC1, Ea = 323 ± 3 kJ/mol, energy change 85 ± 3 kJ/mol
* C=C(C)CCC=C=O.N, Ea = 324 ± 3 kJ/mol, energy change 165 ± 3 kJ/mol  (loss of ammonia)
* CC1CCCC(=O)NC1, Ea = 336 ± 3 kJ/mol, energy change -43 ± 3 kJ/mol
* C=C(C)CCC.N=C=O, Ea = 366 ± 3 kJ/mol, energy change 71 ± 3 kJ/mol  (loss of isocyanic acid)